Retro-[4+2] cycloaddition, calculated (gas phase, electronic energies; closed-shell steps only; ±0.6 kcal/mol)

barrier in kcal/mol
- CN1CC(O)N=CO1 → C=NC.O=C/N=C\O: 30.3
- FC1=COC(F)CC1 → C=C(F)C=O.C=CF: 60.9
- O=C1CC(=S)C=CO1 → C=C=O.O=CC=C=S: 56.7
- F[C@@]1(Cl)[C@H]2C=C[C@H](C2)[C@H]1Cl → C1=CCC=C1.F/C(Cl)=C\Cl: 55.5
- COC1(C)N=C=C(C)CS1 → C=C(C)C#N.COC(C)=S: 15.5
- CC[C@H]1OC=C(C)[C@@H](O)O1 → C/C(C=O)=C\O.CCC=O: 33.1